Calculated relative energies of isomers, kcal/mol (gas phase, electronic energies; best shapes found)

OB(O)O[C@@H]1[C@@H]2CC[C@H]1CC2  0.0
O=C[C@@H]1CC[C@H](B(O)O)CC1  29.6 ± 0.8
CCC(CCC=C=O)B(O)O  50.4 ± 0.8

N#C[C@@H]1CC[C@@H](C(N)=O)CC1  0.0
N=C1[C@@H]2CC[C@@]1(C(N)=O)CC2  9.4 ± 0.8
N#C[C@@H]1CC[C@@H](C(=N)O)CC1  11.6 ± 0.8

CC[C@H]1C[C@H]1C(=O)Br  0.0
O[C@]1(Br)CC[C@H]2C[C@H]21  5.7 ± 0.6
CCC(C=C=O)CBr  6.4 ± 0.6
C/C=C/C/C=C(\O)Br  15.3 ± 0.6
C/C=C\C/C=C(\O)Br  16.5 ± 0.6
CCC1C/C1=C(/O)Br  32.1 ± 0.6

C=C1C=C(C)OC(C)C1  0.0
C=C1C=C(C)CC(C)O1  2.6 ± 0.4
C=CC/C(C)=C\C(C)=O  9.4 ± 0.4
CC(=O)C=C1CC(C)C1  12.7 ± 0.4
C=CCC(=C)CC(C)=O  12.7 ± 0.4
C=C1C[C@H](C)O[C@@H]2C[C@H]12  21.8 ± 0.4
C=C=CC(=C)CC(C)O  34.5 ± 0.4

CC#CP(C=N)[SiH2]C(=O)O  0.0
CC#CP1CNOC(=O)[SiH2]1  33.2 ± 0.7
C=NOC(=O)[SiH2]P=C=CC  37.9 ± 0.7
CC#CP1CN2OC2(O)[SiH2]1  49.1 ± 0.7

N=C(N)CNC=S  0.0
NC1(N)CNC1=S  13.5 ± 0.5
NC1(N)CN=C1S  27.5 ± 0.5
C=[NH+]C([S-])=C(N)N  28.3 ± 2.1
NC1([NH3+])CN=C1[S-]  44.7 ± 0.5
N[C@]12CN[C@@]1(S)N2  50.8 ± 0.5

CC1CON=C1ON  0.0
CC(C)=C(N=O)ON  21.9 ± 0.6
CC/C=C(\N=O)ON  27.1 ± 0.6
C=C(C)C(N=O)ON  28.0 ± 0.6

O=C(F)C(=O)COCCl  0.0
O=C1COC1(F)OCCl  18.9 ± 0.6
OC1=COC1(F)OCCl  38.6 ± 0.6

CCC(=O)C(N)S  0.0
CC[C@]1(O)S[C@H]1N  5.8 ± 0.5
CCC(=O)C([NH3+])[S-]  14.7 ± 0.5

BCC/C(C#CC)=C/S  0.0
BC/C=C(/C#CC)CS  6.6 ± 0.6
BCCC1(C#CC)CS1  7.1 ± 0.6
BCC/C(C)=C1/SC1=C  7.7 ± 0.6
BCCC1CSC1=C=C  10.1 ± 0.6
B[C@H]1C[C@]1(C#CC)CS  10.6 ± 0.6
BCCC(=C=C=C)CS  19.7 ± 0.6